Calculated reactions (gas phase, electronic energies; relative to separate molecules; closed-shell steps only; machine-learned potential)

Reactions of CCC([SiH3])(CC)SC

| product | barrier (kcal/mol) |
|---|---|
| CCC(CC)[SiH2]SC | 60 ± 1 |
| C/C=C(\[SiH3])CC.CS | 66 ± 1 |
| CCC(=[SiH2])CC.CS | 70 ± 1 |
| CCC(C)([SiH3])CSC | 89 ± 1 |

Reactions of C[C@@]1(F)OC=C=C[C@H]1Cl

| product | barrier (kcal/mol) |
|---|---|
| C#C/C=C/Cl.CC(=O)F | 32 ± 1 |
| C#CC=O.C/C(F)=C\Cl | 43 ± 1 |
| CC1(F)C=CC(Cl)=CO1 | 49 ± 2 |
| C#C[C@H](F)[C@@H](Cl)C(C)=O | 50 ± 1 |
| CC1=C(Cl)C=C=CO1.F | 54 ± 1 |
| C=C1OC=C=CC1Cl.F | 56 ± 1 |
| C#C[C@@H](C)[C@@H](Cl)C(=O)F | 74 ± 1 |

Reactions of C#C/C=C\NC(N)(F)Cl

| product | barrier (kcal/mol) |
|---|---|
| C#C/C=C\[NH+]=C(\N)F.[Cl-] | 20 ± 1 |
| C#C/C=C\NC(=N)F.Cl | 22 ± 1 |
| C#C/C=C\NC(=N)Cl.F | 42 ± 1 |
| N[C@@]1(F)C=C=C[C@H](Cl)N1 | 62 ± 1 |
| C=C=CC=N.N=C(F)Cl | 74 ± 1 |

Reactions of C=NC(N)C(=C)O

| product | barrier (kcal/mol) |
|---|---|
| C=C1OCNC1N | 39 ± 1 |
| NC1NCCC1=O | 43 ± 1 |
| C/N=C\N.C=C=O | 52 ± 1 |
| C=N[C@@]1(N)C[C@@H]1O | 67 ± 1 |
| C=NC(N)C(C)=O | 67 ± 1 |
| NC1=NCCC1O | 71 ± 1 |

Reactions of CS[C@@]1(C)CC[C@H](C)O1

| product | barrier (kcal/mol) |
|---|---|
| C=C1CCC(C)O1.CS | 55 ± 1 |
| CC1=CCC(C)O1.CS | 57 ± 1 |
| C=CCCC(C)(O)SC | 67 ± 1 |
| CSC(C)CCC(C)=O | 70 ± 1 |
| C=S.C[C@@H]1CC[C@H](C)O1 | 71 ± 2 |
| C=C(CCC(C)O)SC | 71 ± 1 |
| COC(C)CCC(C)=S | 79 ± 1 |
| C/C=C/CC(C)(O)SC | 84 ± 1 |
| CS[C@H]1C[C@H](C)O[C@H]1C | 87 ± 1 |
| CC1CCC(C)(C)SO1 | 87 ± 1 |

Reactions of NOC(N)C#CCO

| product | barrier (kcal/mol) |
|---|---|
| N=O.NC=C=CCO | 44 ± 1 |
| N=CC#CCO.NO | 61 ± 1 |
| NOC([NH3+])C#C[CH-]O | 61 ± 1 |
| NC(=C=[C-]CO)O[NH3+] | 65 ± 1 |
| NC=C=C=CO.NO | 68 ± 1 |

Reactions of C/N=C/C[C@@H]1O[C@H]1C

| product | barrier (kcal/mol) |
|---|---|
| C/N=C/C=C/C(C)O | 58 ± 1 |
| C=CC(O)C/C=N/C | 62 ± 1 |
| CCC(=O)C/C=N/C | 63 ± 2 |
| C/N=C/CCC(C)=O | 63 ± 2 |
| CN/C=C/[C@@H]1O[C@H]1C | 65 ± 1 |

Reactions of C=CCCC(C)/N=C(/C)CO

| product | barrier (kcal/mol) |
|---|---|
| C=CCC/C(C)=N\C(=C)C.O | 80 ± 1 |
| C=CCCC(C)/N=C/C.C=O | 93 ± 1 |

Reactions of C/C([SiH3])=C/[N+]1(O)[BH2-]C1C

| product | barrier (kcal/mol) |
|---|---|
| C/C=[N+]([BH2-]O)/C=C(/C)[SiH3] | 31 ± 1 |
| C=C[BH2-]/[N+](O)=C/C(C)[SiH3] | 33 ± 1 |

Reactions of CB1C(=S)C1C.CC(S)N(C)P

| product | barrier (kcal/mol) |
|---|---|
| C[BH-]([SH+]C(C)N(C)P)C(C)=C=S | 14 ± 1 |

Reactions of CN(C)CCS

| product | barrier (kcal/mol) |
|---|---|
| C=CS.CNC | 62 ± 1 |
| C=S.CN(C)C | 74 ± 1 |
| C=CN(C)C.S | 75 ± 1 |
| CN(C)CC=S.[H][H] | 89 ± 1 |

Reactions of CCC1C=CCN(SC)N1

| product | barrier (kcal/mol) |
|---|---|
| CCC1C=CCN=N1.CS | 47 ± 2 |
| C=C.CSN1CCC=CN1 | 64 ± 1 |
| C=CCN(/N=C/CC)SC | 104 ± 2 |